Computed reactions and their energies (gas phase, no zero-point energy; reactants and products apart; closed-shell steps only; machine-learned potential, ±3 kJ/mol)

# CC#CNOC.CC(=S)CN

| product | reaction energy (kJ/mol) |
|---|---|
| C=C=C(NOC)SC(C)CN | -100 |
| CON[C]C(C)NCC(C)=S | -36 |

* * *

# C=C(CC(C)=O)CN(C)C

| product | reaction energy (kJ/mol) |
|---|---|
| C=C(C)CN(C)C.C=C=O | 116 |
| C=C(/C=C(\C)O)CN(C)C | 49 |
| C#CCN(C)C.C=C(C)O | 202 |
| CC1C=C(CN(C)C)CO1 | 24 |
| C=C1CC(CN(C)C)CO1 | 26 |

* * *

# C[C@@H]1CNNC[C@H]1O

| product | reaction energy (kJ/mol) |
|---|---|
| C[C@@H]1C[NH2+]N[CH-][C@H]1O | 288 |
| CC1=CCNNC1.O | 52 |
| CNNCC(C)C=O | 51 |
| CCCNNCC=O | 56 |
| C=NNCC(O)CC | 42 |

* * *

# N=C=C(N)C1=C(Cl)COCO1

| product | reaction energy (kJ/mol) |
|---|---|
| C=C(Cl)C(=O)C(N)=C=N.C=O | 55 |
| N#C/C(N)=C1/OCOCC1Cl | -125 |
| N#C[C-](N)C1=C(Cl)COC[OH+]1 | 188 |
| N=CC(=N)C1=C(Cl)COCO1 | -51 |
| N=C/C(N)=C1/OCOC=C1Cl | -80 |